Calculated reactions and barriers (electronic energies, gas phase; products apart; from a machine-learned potential)

reactant: CC1=N[C@@:1]2(C=O)N[C@@H:2]1[CH2:3][S:4]2
product: Cc1n[c:1](C=O)[nH][cH:2]1.[CH2:3]=[S:4]
bonds: broken C1–S4, C2–C3
barrier: 15.8 ± 0.7 kcal/mol
reaction energy: 6.0 ± 0.7 kcal/mol

reactant: CC1=N[C@@:1]2(C=O)[NH:2][C@@H]1C[S:3]2
product: CC1=N[C:1](C=O)=[N:2]C1C[SH:3]
bonds: broken C1–S3, N2–H4; formed S3–H4
barrier: 34.6 ± 2.1 kcal/mol
reaction energy: -0.4 ± 0.7 kcal/mol

reactant: C[C:1]1=N[C@@:2]2(C=O)N[C@@H]1[CH2:3][S:4]2
product: C[C@H:1]1N=[C:2](C=O)N[C@@H]1[CH:3]=[S:4]
bonds: broken C2–S4, C3–H5; formed C1–H5
barrier: 47.6 ± 0.7 kcal/mol
reaction energy: 2.3 ± 0.7 kcal/mol

reactant: CC1=N[C@@:1]2(C=[O:2])N[C@@H]1[CH2:3][S:4]2
product: CC1=N/[C:1](=C/[OH:2])NC1[CH:3]=[S:4]
bonds: broken C1–S4, C3–H5; formed O2–H5
barrier: 73.4 ± 0.7 kcal/mol
reaction energy: 11.3 ± 0.7 kcal/mol

reactant: O=C[C@]12N[C@H](CS1)C([CH3:1])=[N:2]2
product: O=C[C@]12N[C@H](CS1)C(=[CH2:1])[NH:2]2
bonds: broken C1–H3; formed N2–H3
barrier: 75.6 ± 0.7 kcal/mol
reaction energy: 7.4 ± 0.7 kcal/mol